Loss of methanol: 6 computed examples (electronic energies, gas phase; products apart; closed-shell steps only; from a machine-learned potential, ±0.7 kcal/mol)

(reaction energy; kcal/mol)
C=C(C)[C@H](Cl)[C@@](C)(S)OC>>C=C(C)C(Cl)C(C)=S.CO  +15.6
C=CC(=C)N(C)C(C)(O)OC>>C=CC(=C)N(C)C(=C)O.CO  +21.0
CO[C@]1(C)OC[C@]1(C)N>>C=C1OCC1(C)N.CO  +25.4
COC(=O)OC(C)([SiH3])C(N)=O>>CC1([SiH3])OC(=O)NC1=O.CO  +8.6
COC(=O)[SiH2]N>>CO.N[SiH]=C=O  +46.7
NCOC(=C=C(O)CO)CF>>CO.NCO/C(C#CO)=C\F  +41.2